Lowest calculated barriers found (electronic energies, gas phase; reactants and products apart; from a machine-learned potential)

reactant: CC#CN(C)[SiH2]N
product: CN=C=C(C)[SiH2]N
barrier: 170 ± 2 kJ/mol
reaction energy: -8 ± 2 kJ/mol

reactant: C=CC1OCN(C)N(C)C1=C
product: C=CC(OCN=C)/C(C)=N/C
barrier: 178 ± 3 kJ/mol
reaction energy: -45 ± 3 kJ/mol

reactant: C=CC1OCN(C)N(C)C1=C
product: C=CC(O/C=N/C)/C(C)=N\C
barrier: 242 ± 4 kJ/mol
reaction energy: -91 ± 3 kJ/mol

reactant: C=CC1OCN(C)N(C)C1=C
product: C=CC(O/C=N\C)/C(C)=N/C
barrier: 254 ± 3 kJ/mol
reaction energy: -81 ± 3 kJ/mol

reactant: C=CC1OCN(C)N(C)C1=C
product: C=CC(OCNC)C(=C)N=C
barrier: 292 ± 3 kJ/mol
reaction energy: -12 ± 3 kJ/mol

reactant: C=CC1OCN(C)N(C)C1=C
product: C=CC(OCN=C)C(=C)NC
barrier: 309 ± 3 kJ/mol
reaction energy: -38 ± 3 kJ/mol

reactant: C=CC1OCN(C)N(C)C1=C
product: C#C.CC1=COCN(C)N1C
barrier: 321 ± 3 kJ/mol
reaction energy: 156 ± 3 kJ/mol

reactant: C=CC1OCN(C)N(C)C1=C
product: C/N=C1/CC[C@@H]2[C@H]1OCN2C
barrier: 344 ± 3 kJ/mol
reaction energy: -158 ± 3 kJ/mol

reactant: C=CC1OCN(C)N(C)C1=C
product: C[C@@H]1C=C2[C@@H]1OCN(C)N2C
barrier: 385 ± 9 kJ/mol
reaction energy: 27 ± 3 kJ/mol

reactant: O=C(/C=C/C(O)B(O)O)[N+](=O)[O-]
product: O=NOC(=O)/C=C/C(O)B(O)O
barrier: 133 ± 4 kJ/mol
reaction energy: -41 ± 4 kJ/mol

reactant: O=C(/C=C/C(O)B(O)O)[N+](=O)[O-]
product: O=C=C[C@@H](ON=O)[C@H](O)B(O)O
barrier: 142 ± 4 kJ/mol
reaction energy: 8 ± 4 kJ/mol

reactant: O=C(/C=C/C(O)B(O)O)[N+](=O)[O-]
product: O=C=C=CC(O)B(O)O.O=NO
barrier: 172 ± 4 kJ/mol
reaction energy: 120 ± 4 kJ/mol

reactant: CP(C)C(O)/C=C\C=O
product: CP(C)O/C=C\C=C/O
barrier: 139 ± 3 kJ/mol
reaction energy: -41 ± 3 kJ/mol

reactant: CP(C)C(O)/C=C\C=O
product: C=CC=O.CP(C)C=O
barrier: 382 ± 3 kJ/mol
reaction energy: 64 ± 3 kJ/mol

reactant: BrSC1CN1.NN=C=C=O
product: N/N=C1\SC(Br)CNC1=O
barrier: -12 ± 3 kJ/mol
reaction energy: -359 ± 3 kJ/mol

reactant: BrSC1CN1.NN=C=C=O
product: N/N=C/C(=O)N1CC1SBr
barrier: 90 ± 3 kJ/mol
reaction energy: -214 ± 3 kJ/mol

reactant: BrSC1CN1.NN=C=C=O
product: N/N=C1/NCC(SBr)C1=O
barrier: 218 ± 3 kJ/mol
reaction energy: -309 ± 3 kJ/mol

reactant: CC(=O)C(=O)/C=C/C(N)O
product: CC(=O)C(=O)/C=C/C=O.N
barrier: 177 ± 3 kJ/mol
reaction energy: 39 ± 3 kJ/mol

reactant: CC(=O)C(=O)/C=C/C(N)O
product: CC(=O)C(=O)/C=C/C=N.O
barrier: 232 ± 3 kJ/mol
reaction energy: 41 ± 3 kJ/mol

reactant: CC(=O)C(=O)/C=C/C(N)O
product: CC(=O)C(=O)C=C=CN.O
barrier: 284 ± 3 kJ/mol
reaction energy: 116 ± 3 kJ/mol

reactant: CS[C@@]1(C(=O)F)C[C@@H]1N
product: CS/C(CC=N)=C(/O)F
barrier: 69 ± 3 kJ/mol
reaction energy: 41 ± 3 kJ/mol

reactant: CS[C@@]1(C(=O)F)C[C@@H]1N
product: CS[C@@]12C[C@@H]1N[C@@]2(O)F
barrier: 277 ± 3 kJ/mol
reaction energy: 99 ± 3 kJ/mol

reactant: CS[C@@]1(C(=O)F)C[C@@H]1N
product: C=S.NC1C/C1=C(\O)F
barrier: 289 ± 3 kJ/mol
reaction energy: 268 ± 3 kJ/mol

reactant: O=C1CNC(=S)/C(=C/O)C1
product: O=C[C@@]12C[C@]1(O)CNC2=S
barrier: 96 ± 3 kJ/mol
reaction energy: 42 ± 3 kJ/mol

reactant: O=C1CNC(=S)/C(=C/O)C1
product: O=C1CN=C(S)/C(=C/O)C1
barrier: 150 ± 3 kJ/mol
reaction energy: 45 ± 3 kJ/mol

reactant: O=C1CNC(=S)/C(=C/O)C1
product: O=C1C=[NH+]C([S-])=C(CO)C1
barrier: 315 ± 9 kJ/mol
reaction energy: 143 ± 9 kJ/mol

reactant: O=C1CNC(=S)/C(=C/O)C1
product: C=C(C=O)C(=S)NCC=O
barrier: 320 ± 3 kJ/mol
reaction energy: 59 ± 3 kJ/mol

reactant: O=C1CNC(=S)/C(=C/O)C1
product: O=C1C[NH2+]C(=S)/C(=C/[O-])C1
barrier: 321 ± 3 kJ/mol
reaction energy: 95 ± 3 kJ/mol

reactant: O=C1CNC(=S)/C(=C/O)C1
product: CC(=O)CNC1=C(C=O)S1
barrier: 367 ± 3 kJ/mol
reaction energy: 201 ± 3 kJ/mol